Computed reactions, easiest found (electronic energies, gas phase; ±0.5 kcal/mol)

# N/C([SiH3])=C\CC=S

| product | barrier (kcal/mol) | reaction energy (kcal/mol) | kind |
|---|---|---|---|
| N=C([SiH3])[C@@H]1C[C@@H]1S | 20 | +10 |  |
| NC(=[SiH2])[C@@H]1C[C@@H]1S | 39 | +28 |  |
| N=C([SiH3])C/C=C\S | 49 | +3 |  |
| [SiH3]C1=CCCSN1 | 64 | -4 |  |